Reactions found by calculation (gas phase, no zero-point energy; reactants and products apart)

N[N:1]1[C@@H:2]([OH:3])[C@H:4]1[Cl:5] → N/[N:1]=[CH:4]/[CH:2]=[O:3].[ClH:5] (loss of hydrogen chloride): broken N1-C2, O3-H6, C4-Cl5; formed Cl5-H6; barrier 103 ± 2 kJ/mol, ΔE -63 ± 2 kJ/mol

NN1[C@@H:1]([OH:2])[C@H:3]1Cl → NN([CH:1]=[O:2])[CH2:3]Cl (rearrangement): broken C1-C3, O2-H4; formed C3-H4; barrier 168 ± 2 kJ/mol, ΔE -144 ± 2 kJ/mol

NN1[C@@H:1](O)[C@H:2]1Cl → N/[N+](=[CH:1]/O)[CH-:2]Cl (ring opening): broken C1-C2; barrier 177 ± 2 kJ/mol, ΔE +124 ± 2 kJ/mol

O[C@H:3]1[C@@H](Cl)[N:2]1[NH2:1] → O[CH2:3]C(Cl)[N:2]=[NH:1] (rearrangement): broken N1-H4, N2-C3; formed C3-H4; barrier 250 ± 2 kJ/mol, ΔE -56 ± 2 kJ/mol

BrC1([OH:3])CO1.CC(=N)[C:2]#[C:1]C → CC(=N)/[CH:2]=[C:1](\C)[O:3]C1(Br)CO1 (addition): broken O3-H4; formed C1-O3, C2-H4; barrier 205 ± 3 kJ/mol, ΔE -119 ± 3 kJ/mol

BrC1([OH:3])CO1.CC(=N)[C:2]#[C:1]C → CC(=N)/[C:2](=[CH:1]\C)[O:3]C1(Br)CO1 (addition): broken O3-H4; formed C1-H4, C2-O3; barrier 218 ± 3 kJ/mol, ΔE -99 ± 3 kJ/mol

CC(C#[C:1]C)=[NH:2].OC1(Br)O[CH2:3]1 → CC(=C=[C:1](C)[C@H:3]1O[C@]1(O)Br)[NH2:2] (addition): broken C3-H4; formed C1-C3, N2-H4; barrier 301 ± 3 kJ/mol, ΔE -91 ± 3 kJ/mol

CN(P)[C:4](C)=[CH2:3].O=C1SSOC=C2[N:1]1[CH2:2]2 → CN(P)[C:4]1(C)[n:1]2c(cossc2=O)[CH2:2][CH2:3]1 (two become one): broken N1-C2; formed N1-C4, C2-C3; barrier 79 ± 4 kJ/mol, ΔE -261 ± 5 kJ/mol

O[C@H]1CC[C@H:1](Cl)[C@@H:2]([Cl:3])O1 → OC1CC[C:1](Cl)=[CH:2]O1.[ClH:3] (loss of hydrogen chloride): broken C1-H4, C2-Cl3; formed Cl3-H4; barrier 195 ± 3 kJ/mol, ΔE +68 ± 3 kJ/mol